Calculated reactions (gas phase, no zero-point energy; relative to separate molecules; products apart, ions in contact)

CN(C)/[CH:1]=C/S(C)(=O)=[O:2].N#[CH:3] → CN(C)[CH:1](C=S(C)(=O)[OH:2])[C:3]#N (addition): broken C3–H4; formed C1–C3, O2–H4; Ea = 1.95 ± 0.03 eV   ΔE = 1.10 ± 0.03 eV

CN(C)/[CH:1]=C/S(C)(=O)=[O:2].[CH:3]#[N:4] → CN(C)[CH:1]1C=S(C)(=O)[O:2][CH:3]=[N:4]1 ([4+2] cycloaddition): formed C1–N4, O2–C3; Ea = 2.25 ± 0.03 eV   ΔE = 1.50 ± 0.03 eV

---

CN(C)/[CH:2]=[CH:1]\F.C[SH:3] → CN(C)[CH:2]([CH2:1]F)[S:3]C (addition): broken S3–H4; formed C1–H4, C2–S3; Ea = 1.34 ± 0.02 eV   ΔE = -0.95 ± 0.02 eV

CN(C)/[CH:2]=[CH:1]\F.C[SH:3] → CN(C)[CH2:2][CH:1](F)[S:3]C (addition): broken S3–H4; formed C1–S3, C2–H4; Ea = 2.33 ± 0.09 eV   ΔE = -1.03 ± 0.02 eV

C[N:2](C)/C=[CH:1]\F.S[CH3:3] → C[NH+:2](C)[CH-][CH:1](F)[CH2:3]S (addition): broken C3–H4; formed C1–C3, N2–H4; Ea = 2.92 ± 0.03 eV   ΔE = 0.83 ± 0.03 eV

CN(C)/C=[CH:1]\F.[CH3:2][SH:3] → C[N+](C)=C[CH:1](F)[CH3:2].[SH-:3] (substitution at carbon): broken C2–S3; formed C1–C2; Ea = 3.30 ± 0.09 eV   ΔE = 1.79 ± 0.09 eV

---

CN(C)/[CH:1]=C\S(C)(=O)=[O:2].C[OH:3] → CN(C)[CH:1](C=S(C)(=O)[OH:2])[O:3]C (addition): broken O3–H4; formed C1–O3, O2–H4; Ea = 1.29 ± 0.03 eV   ΔE = 0.97 ± 0.03 eV

CN(C)/[CH:1]=C\S(C)(=O)=[O:2].O[CH3:3] → CN(C)[CH:1](C=S(C)(=O)[OH:2])[CH2:3]O (addition): broken C3–H4; formed C1–C3, O2–H4; Ea = 3.08 ± 0.03 eV   ΔE = 0.83 ± 0.03 eV

---

CC(C=[CH2:4])=[CH2:3].O=[C:2]=[CH:1]c1cccs1 → CC1=C[CH2:4][C:2](=O)[CH:1](c2cccs2)[CH2:3]1 ([4+2] cycloaddition): formed C1–C3, C2–C4; Ea = 1.18 ± 0.10 eV   ΔE = -2.04 ± 0.04 eV

CC(C=[CH2:4])=[CH2:3].O=C=C[c:1]1scc[cH:2]1 → CC1=C[CH2:4][C@@H:2]2C=CS[C@:1]2(C=C=O)[CH2:3]1 ([4+2] cycloaddition): formed C1–C3, C2–C4; Ea = 1.43 ± 0.04 eV   ΔE = -0.87 ± 0.04 eV

CC(C=[CH2:3])=[CH2:2].O=C=[CH:1]c1cccs1 → CC(=C[CH2:3][C:1](=C=O)c1cccs1)[CH3:2] (addition): broken C1–H4; formed C1–C3, H4–C2; Ea = 1.70 ± 0.04 eV   ΔE = -0.98 ± 0.04 eV

---

CC(=O)N/C=[CH:1]\N(C)C.[BrH:2] → CC(=O)/[NH+]=C/[CH2:1]N(C)C.[Br-:2] (hydrogen transfer between molecules): broken Br2–H3; formed C1–H3; Ea = 0.48 ± 0.03 eV   ΔE = 0.11 ± 0.03 eV

---

CO/[CH:1]=[CH:2]/N(C)C.O[BH2:3] → CO[CH2:1][CH:2](N(C)C)[BH:3]O (addition): broken B3–H4; formed C1–H4, C2–B3; Ea = 0.76 ± 0.03 eV   ΔE = -1.25 ± 0.03 eV

CO/C=[CH:1]/N(C)C.O[BH2:2] → CO/C=[C:1](/N(C)C)[BH:2]O.[H:3][H:4] (exchange): broken C1–H3, B2–H4; formed C1–B2, H3–H4; Ea = 1.72 ± 0.03 eV   ΔE = -0.10 ± 0.03 eV

B[OH:3].CN(C)/C=C/[O:1][CH3:2] → B[O:3][CH3:2].CN(C)/C=C/[OH:1] (exchange): broken O1–C2, O3–H4; formed O1–H4, C2–O3; Ea = 3.02 ± 0.03 eV   ΔE = 0.10 ± 0.03 eV